Calculated start, saddle point and product (electronic energies, gas phase; from a machine-learned potential, ±0.8 kcal/mol)

CC(=O)NC/C(O)=C/C(=O)O → CC(=O)NCC(=O)C=C(O)O ([1,5] hydrogen shift)

20
reactant, positions in Å
C 2.1 -0.2 0.5
C 0.9 0.4 0.5
O 0.7 1.7 0.3
C -0.3 -0.4 0.9
C 3.3 0.6 0.1
O 3.3 1.8 -0.1
O 4.4 -0.1 0.1
N -1.4 -0.1 -0.0
C -2.4 -1.0 -0.2
C -3.5 -0.5 -1.2
O -2.4 -2.1 0.3
H 2.3 -1.3 0.7
H 1.6 2.1 0.1
H -0.2 -1.4 0.9
H -0.6 -0.1 1.9
H 5.1 0.5 -0.2
H -1.4 0.9 -0.4
H -3.6 -1.3 -2.0
H -3.2 0.4 -1.7
H -4.4 -0.4 -0.6

20
transition state, 7.0 kcal/mol above the reactant
C 2.2 -0.3 0.6
C 0.9 0.2 0.4
O 0.8 1.4 -0.1
C -0.3 -0.6 0.7
C 3.3 0.5 0.2
O 3.1 1.7 -0.3
O 4.5 0.1 0.3
N -1.4 -0.1 0.0
C -2.5 -0.9 -0.2
C -3.6 -0.3 -1.0
O -2.6 -2.0 0.2
H 2.4 -1.3 0.9
H 2.0 1.8 -0.3
H -0.1 -1.6 0.5
H -0.4 -0.5 1.8
H 5.1 0.8 0.0
H -1.4 0.9 -0.4
H -3.8 -0.9 -1.8
H -3.3 0.7 -1.4
H -4.5 -0.2 -0.4

20
product, 5.9 kcal/mol relative to the reactant
C 2.2 -0.3 0.6
C 1.0 0.2 0.1
O 0.8 1.2 -0.5
C -0.2 -0.7 0.4
C 3.3 0.5 0.3
O 3.2 1.7 -0.4
O 4.5 0.2 0.7
N -1.4 -0.1 -0.1
C -2.6 -0.8 -0.1
C -3.8 -0.1 -0.7
O -2.6 -2.0 0.3
H 2.4 -1.2 1.1
H 2.2 1.8 -0.6
H -0.1 -1.7 -0.0
H -0.3 -0.9 1.5
H 5.1 0.9 0.4
H -1.3 0.8 -0.5
H -4.1 -0.7 -1.6
H -3.5 0.9 -1.0
H -4.6 -0.1 0.0

Changing bonds at start, saddle and product (Å; atoms numbered as listed): O3–H13 0.99, 1.29, 1.56; O6–H13 1.71, 1.13, 1.01


CC(=S)C/N=C1/CC1C → C=C(CC)/N=C/C(C)=S

20
reactant, positions in Å
C -2.3 0.3 1.7
C -1.9 -1.1 1.5
S -2.7 -2.3 2.0
C -0.5 -1.2 0.8
N 0.4 -0.2 1.1
C 0.9 0.5 0.2
C 1.8 1.5 -0.2
C 1.0 0.7 -1.3
C 1.7 -0.3 -2.2
H -1.6 0.9 2.3
H -2.3 0.9 0.7
H -3.3 0.4 2.1
H -0.8 -1.2 -0.3
H -0.1 -2.2 1.0
H 2.8 1.3 -0.2
H 1.5 2.6 -0.1
H 0.1 1.3 -1.7
H 2.5 -0.7 -1.6
H 2.1 0.3 -3.1
H 1.0 -1.1 -2.5

20
transition state, 48.0 kcal/mol above the reactant
C -1.8 0.1 2.5
C -1.5 -1.0 1.5
S -2.3 -2.4 1.5
C -0.3 -0.7 0.6
N 0.5 0.4 0.8
C 0.9 0.9 -0.3
C 1.7 2.0 -0.4
C 0.4 0.3 -1.6
C 1.1 -0.9 -2.1
H -1.0 0.3 3.1
H -2.0 1.1 1.9
H -2.7 -0.1 3.0
H -0.7 -0.4 -0.6
H 0.1 -1.6 0.3
H 2.4 2.3 0.3
H 1.7 2.5 -1.4
H -0.1 0.9 -2.3
H 1.6 -1.5 -1.3
H 1.9 -0.6 -2.8
H 0.4 -1.6 -2.6

20
product, -25.3 kcal/mol relative to the reactant
C -0.9 -0.1 3.1
C -1.3 -1.0 1.9
S -2.1 -2.4 2.0
C -0.8 -0.5 0.6
N -0.1 0.6 0.5
C 0.4 1.0 -0.7
C 1.0 2.2 -0.7
C 0.2 0.2 -2.0
C 1.2 -1.0 -2.0
H 0.2 -0.0 3.2
H -1.3 0.9 3.0
H -1.3 -0.6 4.0
H -0.8 -0.2 -2.1
H -1.1 -1.1 -0.3
H 1.1 2.8 0.2
H 1.3 2.7 -1.7
H 0.4 0.8 -2.8
H 1.0 -1.7 -1.2
H 2.2 -0.7 -1.9
H 1.1 -1.6 -2.9

Bond lengths, start to saddle to product (Å; atoms in order): C4–H13 1.10, 1.25, 2.71; C7–C8 1.56, 2.44, 2.49; C8–H13 2.79, 1.61, 1.09